Calculated relative energies of isomers, kcal/mol (electronic energies, gas phase; best shapes found; ±0.5 kcal/mol)

isomer,energy
CC(/C=N\[SiH3])=P\O,0.0
CC(=C=N[SiH3])PO,2.2
CC(=P)/C(O)=N\[SiH3],5.7
C/C([C]N[SiH3])=P\O,29.5